Lowest calculated barriers found (electronic energies, gas phase; reactants and products apart; closed-shell steps only; from a machine-learned potential)

{"reactant": "C[C@H]1O[C@](O)(C#CSN)[C@H]1N", "reactions_kcal_mol": [{"product": "C[C@@H](O)[C@H](N)C(=O)C#CSN", "barrier": 40, "reaction_energy": -13, "error": 1}, {"product": "C[C@H]1OC(SN)=C=C(O)[C@H]1N", "barrier": 53, "reaction_energy": -1, "error": 1, "type": "[1,3] shift of a group"}, {"product": "C=CC(N)C(O)(O)C#CSN", "barrier": 66, "reaction_energy": -3, "error": 1}, {"product": "C[C@H]1O[C@@]2(O/C2=C/SN)[C@H]1N", "barrier": 74, "reaction_energy": 5, "error": 1}]}

{"reactant": "C1CN=C(N2CC2)C1", "reactions_kcal_mol": [{"product": "C1CC2=NCCN2C1", "barrier": 46, "reaction_energy": -26, "error": 1, "type": "[1,3] shift of a group"}, {"product": "C=C/N=C1/CCCN1", "barrier": 52, "reaction_energy": -16, "error": 2}, {"product": "C/C=N/C1=NCCC1", "barrier": 54, "reaction_energy": -18, "error": 2}, {"product": "C=CNC1=NCCC1", "barrier": 58, "reaction_energy": -19, "error": 1}, {"product": "C=C(/N=C\\C)N1CC1", "barrier": 96, "reaction_energy": 23, "error": 1}, {"product": "C=N/C(=C\\C)N1CC1", "barrier": 99, "reaction_energy": 27, "error": 1}]}

{"reactant": "C=COC(=O)O.FC1C=C1S", "reactions_kcal_mol": [{"product": "C[C@H](OC(=O)O)[C@H]1C(=S)[C@H]1F", "barrier": 24, "reaction_energy": -31, "error": 1, "type": "addition"}, {"product": "O=C(O)OCC[C@H]1C(=S)[C@H]1F", "barrier": 30, "reaction_energy": -30, "error": 1, "type": "addition"}, {"product": "C=COC(=O)O[C@]1(S)C[C@@H]1F", "barrier": 31, "reaction_energy": -25, "error": 1, "type": "addition"}, {"product": "C=COC(=O)O[C@H]1[C@H](F)[C@@H]1S", "barrier": 32, "reaction_energy": -23, "error": 1, "type": "addition"}, {"product": "C=COC(O)(O)[C@H]1C(=S)[C@@H]1F", "barrier": 39, "reaction_energy": 0, "error": 1, "type": "addition"}]}

{"reactant": "N/C(=C\\F)OCF", "reactions_kcal_mol": [{"product": "F.F/C=C1\\NCO1", "barrier": 67, "reaction_energy": 28, "error": 2, "type": "loss of hydrogen fluoride"}, {"product": "NC(=O)C(F)CF", "barrier": 67, "reaction_energy": -34, "error": 1, "type": "[1,3] shift of a group"}, {"product": "N=C(CF)OCF", "barrier": 67, "reaction_energy": -12, "error": 1, "type": "[1,3] hydrogen shift"}, {"product": "N=C=CF.OCF", "barrier": 69, "reaction_energy": 34, "error": 1}, {"product": "C=O.N/C(F)=C\\F", "barrier": 73, "reaction_energy": 19, "error": 1, "type": "loss of formaldehyde"}]}

{"reactant": "C[SiH](C)C[C@]1(C)N[C@@H]1C=O", "reactions_kcal_mol": [{"product": "C/C(C[SiH](C)C)=[NH+]\\C=C/[O-]", "barrier": 32, "reaction_energy": 0, "error": 1, "type": "ring opening"}, {"product": "C/C(=C\\[SiH](C)C)C(N)C=O", "barrier": 69, "reaction_energy": -6, "error": 1}, {"product": "CC(C[SiH](C)C)C(=N)C=O", "barrier": 69, "reaction_energy": -10, "error": 2}, {"product": "C=C(C[SiH](C)C)C(N)C=O", "barrier": 70, "reaction_energy": -5, "error": 1}, {"product": "C/C(C[SiH](C)C)=N\\CC=O", "barrier": 73, "reaction_energy": -9, "error": 1}]}

{"reactant": "COC(N)=S.ONc1cnnnc1Cl", "reactions_kcal_mol": [{"product": "COC(=N)SC1(Cl)NN=NC=C1NO", "barrier": 23, "reaction_energy": 10, "error": 1, "type": "addition"}, {"product": "COC(=N)SC1(NO)CN=NN=C1Cl", "barrier": 47, "reaction_energy": 19, "error": 1, "type": "addition"}]}

{"reactant": "CNC(C=N)PC", "reactions_kcal_mol": [{"product": "CN[C@H]1[C@H](N)P1C", "barrier": 44, "reaction_energy": 4, "error": 2}, {"product": "C/N=C/C=N.CP", "barrier": 52, "reaction_energy": 18, "error": 2}, {"product": "C/P=C/C=N.CN", "barrier": 56, "reaction_energy": 16, "error": 1, "type": "loss of methylamine"}, {"product": "C[NH2+]C([C-]=N)PC", "barrier": 63, "reaction_energy": 61, "error": 1, "type": "[1,3] hydrogen shift"}, {"product": "CNCC1NP1C", "barrier": 76, "reaction_energy": 3, "error": 2}]}

{"reactant": "CO[C@]12S[C@](Br)(OC1=S)[C@@H]2C", "reactions_kcal_mol": [{"product": "CO[C@@]1([C@@H](C)C(=S)Br)SC1=O", "barrier": 28, "reaction_energy": -1, "error": 1}, {"product": "C/C=C(/Br)OC(=S)C(=S)OC", "barrier": 42, "reaction_energy": 1, "error": 2}, {"product": "C/C=C(/OC)C(=S)OC(=S)Br", "barrier": 42, "reaction_energy": 10, "error": 1}]}